Isomers by computed energy, kcal/mol (electronic energies, gas phase; best shapes found; machine-learned potential, ±0.6 kcal/mol)

C=C(C)/N=C(/SC)C(=O)O  0.0
CSC1=NC(C)=COC1O  7.2
CSC1=C(O)OCC(C)=N1  8.5
CSC(=C=O)/N=C(/C)CO  28.9
CSC1N=C(C)[CH-][O+]=C1O  43.3

C=C/C(C=O)=C\N=C  0.0
C=C/C(C=O)=C/N=C  1.0
C=NC1CC=C1C=O  12.8
C/N=C/CC=C=C=O  18.3
C=NC1C=C/C1=C/O  21.3
C1=CC/C=N/COC=1  40.3
C=[NH+]C1C=C/C1=C/[O-]  49.7